Calculated relative energies of isomers, kcal/mol (gas phase, no zero-point energy; best shapes found; ±0.6 kcal/mol)

C=CCCC#CF  0.0
F[C]C1=CCCC1  1.6
FC#CC1CCC1  2.9

CC(C)(C#N)CO  0.0
CC(C)=C/N=C/O  7.6
C=NC(O)=C(C)C  19.0
C=C(C)/C=N/CO  19.9
CC(C)=C=NCO  30.0

C/C=C(/CO)C(=O)Br  0.0
CCC1(C(=O)Br)CO1  10.6
C=C/C(CO)=C(\O)Br  19.5
C/C=C1/COC1(O)Br  19.8

O=C1OCSC1CO  0.0
O=C1OCOCC1S  7.3
O=COCC(S)C=O  9.5
OC1=C(S)COCO1  19.1
O[C@]12OCOC[C@H]1S2  26.2
O=C1SC1COCO  30.7
O=C=C(S)COCO  33.3